Loss of water: 10 computed examples (gas phase, no zero-point energy; products apart; closed-shell steps only; ±0.6 kcal/mol)

(barrier, reaction energy; kcal/mol)
N=C(O)C([SiH3])CC=O | N#CC([SiH3])CC=O.O | 66 | +11
CC(O)(NO)NCON | C/C(=N\O)NCON.O | 53 | +5
CC[C@H](Cl)[C@](N)(O)[C@@H](O)S | CCC(Cl)/C(N)=C(/O)S.O | 56 | +10
CC(C)C(C)(O)CCl | C/C(=C/Cl)C(C)C.O | 73 | +14
NCC(S)C(=O)O | O.O=C1NCC1S | 64 | +23
C=C1[C@H](F)[C@]1(O)CO | C=C1C(F)=C1CO.O | 78 | +32
OC1(P)CC1 | O.P=C1CC1 | 58 | +18
CS/N=C(\O)CC(C)=N | CSN=C=CC(C)=N.O | 78 | +30
NC[C@H](Br)[C@@H](N)O | N=CC(Br)CN.O | 61 | +15
CC(C)OC(=N)O | CC(C)OC#N.O | 73 | +25